Loss of formaldehyde, calculated barrier (electronic energies, gas phase; ±3 kJ/mol)

(barrier; kJ/mol)
C[BH2-]N(C#[S+])CO → C=O.C[BH2-]N=C=[SH+]: 114
COC(N)(C#CF)C(C)(C)O → C=O.CC(C)(O)C(N)=C=CF: 167
CN(C)SN(C#N)CO → C=O.CN(C)SN=C=N: 175
C=CC(CO)N/C=C\CCO → C/C=C/N/C=C\CCO.C=O: 207
N#CN(CO)C(=N)F → C=O.N#CNC(=N)F: 227
CC1(Br)C(=S)CCN1SCO → C=O.CC1(Br)C(=S)CCN1S: 227